Calculated barriers (electronic energies, gas phase; relative to separate molecules; ±0.7 kcal/mol)

C=C(O)C[C@@H](N)[NH:1][C@H:2](S)[Cl:3]>>C=C(O)CC(N)/[N:1]=[CH:2]/S.[ClH:3]
broken N1-H4, C2-Cl3; formed Cl3-H4
Ea = 27 kcal/mol

C=C(O)C[C@@H](N)[NH:1][C@@H](Cl)[SH:2]>>C=C(O)C[C@@H](N)[NH2+:1][C@@H](Cl)[S-:2]
broken S2-H3; formed N1-H3
Ea = 37 kcal/mol

C=C(O)C[C@@H](N)[NH:1][C@@H:2](Cl)[SH:3]>>C=C(O)CC(N)/[N:1]=[CH:2]/Cl.[SH2:3]
broken N1-H4, C2-S3; formed S3-H4
Ea = 43 kcal/mol

C=C(O)C[C@@H:1]([NH2:2])[NH:3][C@H](S)Cl>>C=C(O)C/[CH:1]=[N:3]/C(S)Cl.[NH3:2]
broken C1-N2, N3-H4; formed N2-H4
Ea = 54 kcal/mol

N[C@H](CC(=[CH2:1])[OH:2])N[C@H](S)Cl>>N[C@H](CC([CH3:1])=[O:2])N[C@H](S)Cl
broken O2-H3; formed C1-H3
Ea = 61 kcal/mol

C1=N[C:2](=[O:1])OC1.OC[NH:3]CCl>>OC[N:3](CCl)[C:2]1([OH:1])N=CCO1
broken N3-H4; formed O1-H4, C2-N3
Ea = 42 kcal/mol

ClCNC[OH:3].O=[C:1]1N=CC[O:2]1>>O=[C:1](/N=C\C[OH:2])[O:3]CNCCl
broken C1-O2, O3-H4; formed C1-O3, O2-H4
Ea = 46 kcal/mol

C1OC(=[O:1])N=[CH:2]1.OC[NH:3]CCl>>OC[N:3](CCl)[CH:2]1COC([OH:1])=N1
broken N3-H4; formed O1-H4, C2-N3
Ea = 60 kcal/mol

C1C[N:3]([CH:2]=[NH:1])C(=[O:4])O1>>C1C[N:3]=C([OH:4])O1.[N:1]#[CH:2]
broken N1-H5, C2-N3; formed O4-H5
Ea = 44 kcal/mol

N=C[N:1]1[CH2:2][CH2:3][O:4][C:5]1=O>>N=C/[N:1]=[CH:2]/[CH3:3].O=[C:5]=[O:4]
broken N1-C5, C2-H6, C3-O4; formed C3-H6
Ea = 88 kcal/mol

N=C[N:1]1C[CH2:2]OC1=O>>N=C[NH+:1]1C[CH-:2]OC1=O
broken C2-H3; formed N1-H3
Ea = 98 kcal/mol

N=CN1C[CH2:1][O:2][C:3]1=O>>N=CN(C[CH:1]=[O:2])[CH:3]=O
broken C1-H4, O2-C3; formed C3-H4
Ea = 98 kcal/mol